Loss of ketene, calculated reaction energy and barrier (electronic energies, gas phase; products apart; closed-shell steps only)

(reaction energy, barrier; kcal/mol)
C#CCC(O)(CC(C)=O)OC | C#CCC(C)(O)OC.C=C=O | 29.0 ± 0.4 | 97.6 ± 0.4
C#COC(C)(CC)OS | C=C(CC)OS.C=C=O | -10.3 ± 0.6 | 30.8 ± 0.6
CC(C)OC(C)(C)C=C=O | C=C(C)OC(C)C.C=C=O | 22.6 ± 0.4 | 69.1 ± 0.4
CC(=O)C1(N)CC1=O | C=C=O.NC1=C(O)C1 | 50.5 ± 0.6 | 70.0 ± 0.6
C#COC(C)(CC)OS | C/C=C(\C)OS.C=C=O | -9.3 ± 0.7 | 31.7 ± 0.6
C=C(C)C(O)(CNC(C)=O)OC | C=C(C)C(O)(CN)OC.C=C=O | 39.8 ± 0.8 | 81.1 ± 0.8
CC(=O)P(C)C#COC(C)F | C=C=O.CPC#COC(C)F | 31.1 ± 0.8 | 76.8 ± 0.8
CC(=O)OC1CCO1 | C=C=O.OC1CCO1 | 36.8 ± 0.3 | 73.9 ± 0.3
C#COC1CC1 | C1=CC1.C=C=O | 7.7 ± 0.3 | 45.1 ± 0.2
CC#CCC(O)(NC(C)=O)OC | C=C=O.CC#CCC(N)(O)OC | 40.6 ± 0.8 | 79.1 ± 0.8